Calculated reaction energies (gas phase, no zero-point energy; relative to separate molecules; machine-learned potential, ±4 kJ/mol)

{"reactant": "C1=CCC=C1.CC#CCC(=O)F", "reactions_kj_mol": [{"product": "C=C=C(CC(=O)F)C1C=CCC1", "reaction_energy": -80, "type": "addition"}]}